Easiest reactions found, calculated (gas phase, electronic energies; products apart; closed-shell steps only)

reaction, reaction energy, barrier (kcal/mol)
CC(=O)/C=C(\O)C(F)(F)F>>C/C(O)=C/C(=O)C(F)(F)F  -0.3 ± 0.7  4.0 ± 0.7
CC(=O)/C=C(\O)C(F)(F)F>>CC1=CC(O)(C(F)(F)F)O1  30.5 ± 0.7  60.6 ± 0.7
CC(=O)/C=C(\O)C(F)(F)F>>CC(O)=C=C(O)C(F)(F)F  35.1 ± 0.7  78.6 ± 0.7
COCC(=O)/C=C(/O)Cl>>COCC(=O)C=C=O.Cl  2.3 ± 0.6  47.4 ± 0.6
COCC(=O)/C=C(/O)Cl>>COCC(=O)CC(=O)Cl  -16.6 ± 0.6  52.6 ± 0.6
COCC(=O)/C=C(/O)Cl>>C=C(O)/C=C(/O)Cl.C=O  19.2 ± 0.6  60.6 ± 0.6
COCC(=O)/C=C(/O)Cl>>COCC(O)=C=C(O)Cl  27.5 ± 0.6  64.2 ± 0.6
CC#C/C(O)=C/C(=O)CS(C)=O>>[CH2-][S+](O)CC(=O)/C=C(\O)C#CC  30.1 ± 0.8  61.1 ± 0.8
CC#C/C(O)=C/C(=O)CS(C)=O>>[CH2-][S+](C)OC(O)(C#CC)C=C=O  53.6 ± 0.8  64.8 ± 0.9
CC#C/C(O)=C/C(=O)CS(C)=O>>[CH2-][S+]1CC(=O)CC(O)(C#CC)O1  30.2 ± 0.8  68.7 ± 0.9
CCC(=O)/C=C\O>>CC/C(O)=C/C=O  0.8 ± 0.3  4.8 ± 0.3
CCC(=O)/C=C\O>>CC.O=C=CC=O  26.6 ± 0.3  66.8 ± 0.3
CCC(=O)/C=C\O>>CCC(=O)CC=O  5.5 ± 0.3  69.5 ± 0.3
CCC(=O)/C=C\O>>C/C=C(\O)CC=O  14.1 ± 0.3  74.9 ± 0.3
CCC(=O)/C=C\O>>C/C=C(O)/C=C\O  16.5 ± 0.3  82.6 ± 0.3
CCC(=O)/C=C\O>>C=C.O=C=CCO  47.6 ± 0.3  83.0 ± 0.3
COCC(=O)/C=C(\O)C=O>>COC/C(O)=C/C(=O)C=O  2.2 ± 0.4  6.0 ± 0.4